[1,3] shift of a group, calculated (gas phase, no zero-point energy; closed-shell steps only)

barrier, reaction energy in kcal/mol
- N=C1CC1=S → C=C1SC1=N: 13.4 ± 0.3, -19.8 ± 0.4
- CCSC1COC1=C=N → CCSC1CC(=N)C1=O: 44.0 ± 2.1, -37.5 ± 0.7
- C=C(CC)OPF → CCC(=O)CPF: 39.0 ± 0.6, 1.1 ± 0.5
- OCC1CSN(CCl)C1=S → OCC1CSN=C1SCCl: 66.3 ± 0.7, 5.0 ± 0.7
- S=CNS → N=CSS: 39.6 ± 0.3, -8.0 ± 0.3
- CC(C)(C)C(N)SCCCl → CC(C)(C)C([S-])[NH2+]CCCl: 69.2 ± 0.7, 21.5 ± 0.7
- CON([SiH2]C)C(N)=O → CO/N=C(\N)O[SiH2]C: 16.3 ± 0.6, 0.2 ± 0.6
- C/C=C(/Cl)SC(N)CO → C[C@@H](C(=S)Cl)[C@H](N)CO: 32.5 ± 0.7, -3.2 ± 0.6
- O=[N+]([O-])C1CO1 → [O-][N+]1=COCO1: 54.5 ± 0.4, 1.8 ± 0.4
- C=C/C(=C/CN)OC → C=CC(=O)C(C)CN: 75.8 ± 0.6, -22.8 ± 0.6
- CC#CC1(CC)CN1O → CCC1=C=C(C)N(O)C1: 53.0 ± 2.1, 9.8 ± 0.7
- CC/C(=C\NO)OC → CCC(O)(C=N)OC: 36.3 ± 0.6, -44.1 ± 0.6
- c1csc(C2CO2)c1 → C1=CC2OCC=C2S1: 54.8 ± 2.1, 4.3 ± 0.6
- O=C1OC=CC1(Cl)Cl → O=CC1C(=O)C1(Cl)Cl: 58.5 ± 0.6, 42.7 ± 0.6
- CC(C)OC(=N)N(C)O → CN/C(=N/O)OC(C)C: 82.4 ± 0.6, 3.3 ± 0.6